Computed reactions, easiest found (electronic energies, gas phase; reactants and products apart; closed-shell steps only; machine-learned potential)

Start: O=C=C(Cl)[C@]12C[C@H]1C2
* C=CC(=C)C(Cl)=C=O, barrier 43.6 ± 0.6 kcal/mol, ΔE -26.5 ± 0.6 kcal/mol
* O=C/C(Cl)=C1\C=CC1, barrier 46.5 ± 0.6 kcal/mol, ΔE -25.4 ± 0.6 kcal/mol


Start: CCOC(C)(S)O/C(C)=C/F
* CC(=O)CF.CCOC(C)=S, barrier 24.7 ± 0.8 kcal/mol, ΔE -14.3 ± 0.8 kcal/mol
* C/C(O)=C\F.CCOC(C)=S, barrier 39.3 ± 0.8 kcal/mol, ΔE -1.5 ± 0.8 kcal/mol
* C=C(OCC)O/C(C)=C/F.S, barrier 40.1 ± 0.8 kcal/mol, ΔE 17.8 ± 0.8 kcal/mol  (loss of hydrogen sulfide)
* C=C(S)OCC.CC(=O)CF, barrier 47.4 ± 0.8 kcal/mol, ΔE 2.8 ± 0.8 kcal/mol
* CC(=O)O/C(C)=C/F.CCS, barrier 69.2 ± 0.8 kcal/mol, ΔE -13.7 ± 0.8 kcal/mol
* C/C(=C\F)OC(C)(O)S.C=C, barrier 70.4 ± 0.8 kcal/mol, ΔE 15.9 ± 0.8 kcal/mol  (loss of ethylene)
* C.CCOC(=S)O/C(C)=C/F, barrier 79.1 ± 0.8 kcal/mol, ΔE -2.2 ± 0.8 kcal/mol  (loss of methane)


Start: C1=C2CN2CC1.CC(F)(Cl)CS
* C[C@@](F)(Cl)CS[C@@]12CCCN1C2, barrier 36.9 ± 0.8 kcal/mol, ΔE -53.1 ± 0.8 kcal/mol  (addition)


Start: C#CCC=C=O.COC1(C)NN1
* C#CCC(C=O)COC1(C)NN1, barrier 55.5 ± 0.9 kcal/mol, ΔE -28.0 ± 0.8 kcal/mol  (addition)


Start: CN[C@@]1(C)C[C@H](Cl)/C1=C\Cl
* C=N[C@@]1(C)C[C@H](Cl)C1=C.Cl, barrier 46.2 ± 0.7 kcal/mol, ΔE 12.3 ± 0.7 kcal/mol  (loss of hydrogen chloride)
* C=N.CC1=C(CCl)C(Cl)C1, barrier 57.5 ± 0.7 kcal/mol, ΔE 16.7 ± 0.7 kcal/mol


Start: CC/C(O)=C(/O)CC
* CCC(=O)C(O)CC, barrier 59.0 ± 0.3 kcal/mol, ΔE -11.0 ± 0.3 kcal/mol
* CCC(=O)C(=O)CC.[H][H], barrier 75.2 ± 0.3 kcal/mol, ΔE 14.9 ± 0.3 kcal/mol  (loss of hydrogen)
* CC=C=C(O)CC.O, barrier 86.5 ± 0.3 kcal/mol, ΔE 28.8 ± 0.3 kcal/mol  (loss of water)


Start: CNC(C)C(=N)Cl
* CNC(C)C#N.Cl, barrier 36.4 ± 0.5 kcal/mol, ΔE 5.3 ± 0.5 kcal/mol  (loss of hydrogen chloride)
* CNC(C)=C=N.Cl, barrier 49.1 ± 0.5 kcal/mol, ΔE 33.4 ± 0.5 kcal/mol  (loss of hydrogen chloride)
* C=CC(=N)Cl.CN, barrier 67.4 ± 0.5 kcal/mol, ΔE 20.6 ± 0.5 kcal/mol  (loss of methylamine)


Start: C[C@@]1(F)ON[C@](O)(Br)O1
* Br.CC1(F)ONC(=O)O1, barrier 17.1 ± 0.7 kcal/mol, ΔE -4.7 ± 0.7 kcal/mol  (loss of hydrogen bromide)
* CC(F)(ON)OC(=O)Br, barrier 40.6 ± 0.6 kcal/mol, ΔE 0.9 ± 0.6 kcal/mol
* CC1(F)ON=C(Br)O1.O, barrier 61.5 ± 0.6 kcal/mol, ΔE 10.1 ± 0.6 kcal/mol  (loss of water)


Start: BN(C(=C)C)C(C)N
* BN=C(C)C.CC=N, barrier 48.3 ± 0.6 kcal/mol, ΔE 15.9 ± 0.6 kcal/mol
* BNC(=C)C.CC=N, barrier 56.8 ± 0.6 kcal/mol, ΔE 12.4 ± 0.6 kcal/mol
* BN1C(C)NC1(C)C, barrier 69.3 ± 2.1 kcal/mol, ΔE 1.5 ± 0.6 kcal/mol


Start: CCC/C(C=O)=N/C
* C=N/C(=C\O)CCC, barrier 35.3 ± 0.6 kcal/mol, ΔE 0.0 ± 0.6 kcal/mol  ([1,5] hydrogen shift)


Start: C[SiH2][C@@H]1[C@H](C)CN1N
* C[SiH2]CC(C)CN=N, barrier 42.3 ± 2.1 kcal/mol, ΔE -13.6 ± 0.6 kcal/mol
* C[SiH-]C1C(C)C[NH+]1N, barrier 56.8 ± 0.6 kcal/mol, ΔE 47.4 ± 0.6 kcal/mol  ([1,3] hydrogen shift)
* C[SiH2][C@H]1N=C[C@H]1C.N, barrier 73.3 ± 0.6 kcal/mol, ΔE -8.0 ± 0.6 kcal/mol  (loss of ammonia)
* C[SiH2]C(N=N)C(C)C, barrier 96.4 ± 2.1 kcal/mol, ΔE -14.0 ± 0.6 kcal/mol


Start: CC(C)(Br)C#N.N=N[C@@H]1C[C@@H]1F
* CC(C)(Br)C(=N)N/N=C1/CC1F, barrier 47.2 ± 0.9 kcal/mol, ΔE -7.4 ± 0.8 kcal/mol  (addition)
* CC(C)(Br)C(=N)/N=N/[C@@H]1C[C@@H]1F, barrier 47.3 ± 0.9 kcal/mol, ΔE -10.7 ± 0.9 kcal/mol  (addition)
* CC(C)(Br)/C=N/N/N=C1\CC1F, barrier 64.8 ± 0.9 kcal/mol, ΔE 18.0 ± 0.8 kcal/mol  (addition)